Partners for CS(=O)CC(=O)F: lowest computed barriers found (gas phase, no zero-point energy; reactants and products apart; closed-shell steps only; ±0.8 kcal/mol)

| partner | products | barrier (kcal/mol) | reaction energy (kcal/mol) |
|---|---|---|---|
| nitric acid | CS(=O)(=O)CC(=O)F.O=NO | 46.8 | -38.5 |
| vinyl alcohol | CS(=O)CC(O)(F)CC=O | 22.7 | -18.4 |
| formonitrile oxide | CS(=O)CC1(F)OC=NO1 | 18.3 | -30.2 |
| nitrone | C=NC.CS(=O)(=O)CC(=O)F | 37.5 | -43.7 |
| cyclopentadiene | CS(=O)CC1(F)OC2C=CC1C2 | 25.8 | -3.3 |
| 1,3-butadiene | C=CCCO/C(F)=C\S(C)=O | 46.8 | 10.6 |